Computed reactions, easiest found (gas phase, electronic energies; products apart; closed-shell steps only)

From CCCC(C)=C=N/C(C)=N/N

| product | barrier (kcal/mol) | reaction energy (kcal/mol) |
|---|---|---|
| CC(=N\N)/N=C1\CCCC1C | 66.2 ± 0.8 | -27.4 ± 0.8 |
| CC/C=C(C)/C=N\C(C)=N\N | 67.6 ± 0.8 | -8.3 ± 0.8 |
| CCCC#C/N=C(/C)N(C)N | 81.6 ± 2.1 | 16.2 ± 0.8 |

---

From C/C=C(/CC)CC1CCC1

| product | barrier (kcal/mol) | reaction energy (kcal/mol) |
|---|---|---|
| C1=CCC1.C=C(CC)CC | 62.8 ± 0.4 | 28.7 ± 0.4 |
| C=C.C=CC/C(=C\C)CC | 67.5 ± 2.0 | 22.1 ± 0.4 |
| C=CCCC/C(=C\C)CC | 77.6 ± 2.0 | -3.3 ± 0.4 |
| C=C(CC)C/C(=C\C)CC | 78.6 ± 2.0 | -6.5 ± 0.4 |

---

From C=C(C)[C@@]1(Cl)OC[C@H](F)O1

| product | barrier (kcal/mol) | reaction energy (kcal/mol) |
|---|---|---|
| CC(C)=C(Cl)OC(F)C=O | 61.8 ± 0.7 | 11.8 ± 0.7 |
| C=C(C)C(Cl)OCC(=O)F | 74.3 ± 0.7 | -4.2 ± 0.7 |